Computed activation energies (electronic energies, gas phase; relative to separate molecules; closed-shell steps only; from a machine-learned potential)

reactant: CB(O)[C:2](O)=[CH2:1].ClCOC1[CH2:3][NH:4]1
product: CB(O)[C@@:2]1(O)[CH2:1][CH2:3][C@H](OCCl)[NH:4]1
bonds: broken C3–N4; formed C1–C3, C2–N4
barrier: 60 ± 2 kcal/mol

reactant: CB(O)[C:2](O)=[CH2:1].ClCOC1C[NH:3]1
product: CB(O)[C@H:2](O)[CH2:1][N:3]1C[C@@H]1OCCl
bonds: broken N3–H4; formed C1–N3, C2–H4
barrier: 80 ± 1 kcal/mol

reactant: N#COC([CH3:3])=[S:4].SC1([CH:2]=[NH:1])NO1
product: N#COC(=[CH2:3])[S:4][C@H:2]([C@@]1(S)NO1)[NH2:1]
bonds: broken C3–H5; formed N1–H5, C2–S4
barrier: 25 ± 1 kcal/mol

reactant: CC(=S)O[C:2]#[N:3].N=CC1([SH:1])NO1
product: CC(=S)O[C:2]([S:1]C1(C=N)NO1)=[NH:3]
bonds: broken S1–H4; formed S1–C2, H4–N3
barrier: 45 ± 1 kcal/mol

reactant: F[C:3]1=[CH:4]PC1.S=NC[C:1]#C[SH:2]
product: F[C:3]1([C:1](=C=[S:2])CN=S)CP[CH2:4]1
bonds: broken S2–H5; formed C1–C3, H5–C4
barrier: 18 ± 2 kcal/mol

reactant: F[C:3]1=[CH:4]PC1.SC#C[CH2:2]N=[S:1]
product: F[C:3]1([S:1]/N=[CH:2]/C#CS)CP[CH2:4]1
bonds: broken C2–H5; formed S1–C3, H5–C4
barrier: 18 ± 2 kcal/mol

reactant: F[C:3]1=C[PH:4]C1.S=NC[C:1]#[C:2]S
product: F[C:3]1(/[C:2](S)=[CH:1]/CN=S)C=[P:4]C1
bonds: broken P4–H5; formed C1–H5, C2–C3
barrier: 20 ± 2 kcal/mol

reactant: F[C:3]1=[CH:4]PC1.S=NC[C:1]#C[SH:2]
product: F[C@H:3]1CP[C@@H:4]1[C:1](=C=[S:2])CN=S
bonds: broken S2–H5; formed C1–C4, H5–C3
barrier: 20 ± 2 kcal/mol

reactant: C[C@@H]1O[C@H]([C:1](C)=[O:2])O[C@@H]1[NH2:3]
product: C[C@@H]1O[C@H]2O[C@@H]1[NH:3][C@@:1]2(C)[OH:2]
bonds: broken N3–H4; formed C1–N3, O2–H4
barrier: 45 ± 1 kcal/mol

reactant: CC(=O)[C@@H]1O[C@H](N)[C@H:2]([CH3:3])[O:1]1
product: CC(=O)[C@H](O[C@H](N)[CH:2]=[CH2:3])[OH:1]
bonds: broken O1–C2, C3–H4; formed O1–H4
barrier: 70 ± 1 kcal/mol

reactant: C[C@@H]1O[C@H](C([CH3:1])=[O:2])O[C@@H]1N
product: C[C@@H]1O[C@H](C(=[CH2:1])[OH:2])O[C@@H]1N
bonds: broken C1–H3; formed O2–H3
barrier: 74 ± 1 kcal/mol

reactant: C[C@@H]1O[C@H]([C:2](=O)[CH3:1])O[C@@H]1[NH2:3]
product: C[C@@H]1O[C@H]2O[C@@H]1[NH:3][C:2]2=O.[CH4:1]
bonds: broken C1–C2, N3–H4; formed C1–H4, C2–N3
barrier: 80 ± 1 kcal/mol